Computed activation energies (electronic energies, gas phase; relative to separate molecules; closed-shell steps only; machine-learned potential)

reaction, barrier (kcal/mol)
CC1=C2OC[C@H]2[C@H](C)O1 >> C=CC(C)OC(C)=C=O  37.0 ± 0.4
CC1=C2OC[C@H]2[C@H](C)O1 >> C=CC1CO/C1=C(\C)O  63.8 ± 0.4
N=C=C1ONS1.S=CCCOCl >> ClOCCC1N[C-]=C2ON[S+]2S1  9.0 ± 0.8
C=C(C)N(O)SC(N)=S >> C/C(CSC(N)=S)=N\O  25.2 ± 0.7
C=C(C)N(O)SC(N)=S >> C=C(C)N=O.NC(=S)S  28.8 ± 0.6
C=C(C)N(O)SC(N)=S >> C=C(C)N(O)SC(=N)S  42.4 ± 0.6
C=C(C)N(O)SC(N)=S >> C=C(C)N1OC(N)(S)S1  56.1 ± 0.6
C/C(=C\C(C)(C)C=S)CF >> CC(C)=CC(C)(C=S)CF  47.7 ± 0.7
C/C(=C\C(C)(C)C=S)CF >> CC1(C)C=C(CF)CC1S  57.4 ± 0.7
C/C(=C\C(C)(C)C=S)CF >> C=C(C)/C=C(\C)CF.C=S  65.3 ± 0.7
CC(C)C1(C)CCCO1 >> C=C(CCCO)C(C)C  64.0 ± 0.4
CC(C)C1(C)CCCO1 >> C/C(=C\CCO)C(C)C  83.1 ± 0.4
CC(C)C1(C)CCCO1 >> C=CCC(C)(O)C(C)C  85.8 ± 0.4
CC(C)C1(C)CCCO1 >> CC(C)C(C)CCC=O  89.1 ± 2.0
CC(C)C1(C)CCCO1 >> C=C(OCCC)C(C)C  106.1 ± 0.4
CC(C)C1(C)CCCO1 >> CC1=CCCO1.CCC  111.3 ± 0.4
CCC1=C(C#N)SCC1 >> CCC1(C(=S)C#N)CC1  65.9 ± 2.1
CCC1=C(C#N)SCC1 >> C/C=C(/CC)C(=S)C#N  75.9 ± 0.6
CCC1=C(C#N)SCC1 >> C=CC(CC)C(=S)C#N  78.2 ± 0.7
CCC1=C(C#N)SCC1 >> N=C1CCC2=C1SCC2  95.9 ± 0.6
CCC1=C(C#N)SCC1 >> CCC1=CCSC1=C=N  98.9 ± 0.6
C=C(C)[C@]1(S)C[C@H]1CO >> CC1=C(S)C(CO)CC1  53.3 ± 2.1
C=C(C)[C@]1(S)C[C@H]1CO >> C=C(C)C(=S)C(C)CO  59.9 ± 0.6
C=C(C)[C@]1(S)C[C@H]1CO >> C=C(C)C(C)(S)/C=C/O  76.8 ± 2.1
C=C(C)[C@]1(S)C[C@H]1CO >> CC(C)=C(S)CC1CO1  80.2 ± 2.2
C=C(C)[C@]1(S)C[C@H]1CO >> C=C(C)C1(S)CC1.C=O  91.4 ± 0.6
CC=C=C=C(Cl)CF >> CCC#C/C(Cl)=C/F  62.3 ± 0.6
CC=C=C=C(Cl)CF >> CC=C=C=C=CF.Cl  68.2 ± 0.6
CC=C=C=C(Cl)CF >> C/C=C(/F)C1=C(Cl)C1  70.5 ± 0.6
CC=C=C=C(Cl)CF >> C/C=C(\F)C1=C(Cl)C1  70.8 ± 0.6
CC=C=C=C(Cl)CF >> C/C=C1C(Cl)=C\1CF  71.8 ± 2.1
CC=C=C=C(Cl)CF >> CC=C=C1[C@H](Cl)[C@@H]1F  77.1 ± 0.6
CC=C=C=C(Cl)CF >> C/C=C(\C#CCl)CF  83.7 ± 0.6